Lowest calculated barriers found (gas phase, electronic energies; reactants and products apart; closed-shell steps only; machine-learned potential, ±0.6 kcal/mol)

CC(=O)OC(N)=S
1. CC(=O)O.N=C=S; ΔE 6.8 kcal/mol, activation energy 24.3 kcal/mol
2. C=C=O.NC(=O)S; ΔE 25.3 kcal/mol, activation energy 36.6 kcal/mol
3. CC(=O)OC(=N)S; ΔE 11.0 kcal/mol, activation energy 40.1 kcal/mol

CC[C@@H]1CC[C@@H](N)S1
1. CCC(S)CCC=N; ΔE 16.6 kcal/mol, activation energy 49.3 kcal/mol
2. CCC(S)C/C=C/N; ΔE 17.0 kcal/mol, activation energy 59.7 kcal/mol
3. CC[C@@H]1CC[C@H]([S-])[NH2+]1; ΔE 25.6 kcal/mol, activation energy 68.1 kcal/mol
4. C/C=C/CCC(N)S; ΔE 20.1 kcal/mol, activation energy 73.7 kcal/mol
5. CC/C=C/CC(N)S; ΔE 19.6 kcal/mol, activation energy 77.8 kcal/mol
6. C[C@@H]1CC[C@@H](N)SC1; ΔE -1.4 kcal/mol, activation energy 96.9 kcal/mol

C=CC(N)C(=C)C(=C)NC
1. C=C[C@@H]1N[C@@](C)(NC)C1=C; ΔE 9.8 kcal/mol, activation energy 57.3 kcal/mol
2. C=C(NC)C1CCC=C1N; ΔE -25.9 kcal/mol, activation energy 65.9 kcal/mol
3. C=CC(=C)NC.C=C[C]N; ΔE 49.0 kcal/mol, activation energy 78.8 kcal/mol

CC#CCC(C)(O)F
1. CC#CCC(C)=O.F; ΔE 11.9 kcal/mol, activation energy 44.1 kcal/mol
2. C=C=CC.CC(=O)F; ΔE 10.4 kcal/mol, activation energy 45.8 kcal/mol
3. C=C(O)F.C=C=CC; ΔE 35.5 kcal/mol, activation energy 74.7 kcal/mol
4. C.CC#CCC(=O)F; ΔE 8.0 kcal/mol, activation energy 91.4 kcal/mol

CNC(C)C(=O)C(C)=S
1. C/C=N\C.CC(S)=C=O; ΔE 27.7 kcal/mol, activation energy 33.0 kcal/mol
2. C=NC(C)/C(O)=C(/C)S; ΔE 4.4 kcal/mol, activation energy 38.6 kcal/mol
3. C=C(S)C(=O)C(C)NC; ΔE 0.6 kcal/mol, activation energy 64.4 kcal/mol

C#CC1CP1.COC(F)CP
1. C=C(PC[C@@H](F)OC)[C@H]1CP1; ΔE -39.3 kcal/mol, activation energy 44.5 kcal/mol
2. C#C[C@@H](CC)PO[C@H](F)CP; ΔE -39.1 kcal/mol, activation energy 95.0 kcal/mol

CC#CC=C(N)N
1. CC=C=CC(=N)N; ΔE -2.3 kcal/mol, activation energy 43.8 kcal/mol
2. CC#CCC(=N)N; ΔE -2.0 kcal/mol, activation energy 59.6 kcal/mol
3. C=C=C=CC(N)N; ΔE 25.3 kcal/mol, activation energy 84.7 kcal/mol

C=CC(F)/C(C)=C(/C)CCC
1. C#C.CCCC(C)/C(C)=C/F; ΔE 39.0 kcal/mol, activation energy 71.1 kcal/mol

C1N=NCOO1.Cl/C(Br)=C1\CP1
1. Cl[C@@](Br)([C@@H]1CP1)N1COOC=N1; ΔE -39.1 kcal/mol, activation energy 37.3 kcal/mol

C/C=C/C#CO.CC(C)=CSS
1. C[C@@H]1C=C=C(O)C(C)(C)[C@H]1SS; ΔE -25.1 kcal/mol, activation energy 26.5 kcal/mol
2. C[C@@H]1C=C=C(O)[C@H](SS)C1(C)C; ΔE -23.8 kcal/mol, activation energy 26.5 kcal/mol

CCO[C@@]1(C)C[C@@]1(N)O
1. CCOC(C)(C)C(N)=O; ΔE -36.6 kcal/mol, activation energy 44.0 kcal/mol
2. CCOC(C)CC(=N)O; ΔE -22.4 kcal/mol, activation energy 60.6 kcal/mol
3. CCOC1(C)CC1=N.O; ΔE 26.4 kcal/mol, activation energy 69.7 kcal/mol

CC[C@@]1(F)CC=C(C)[C@H]1F
1. CCC1(F)C=CC(C)=C1.F; ΔE 16.3 kcal/mol, activation energy 64.4 kcal/mol